Substituent effects on [R]C(O)C(C)=O, computed (gas phase, electronic energies; products apart; closed-shell steps only; lowest routes found; ±1.8 kJ/mol)

R = difluoromethyl: CC(=O)C(O)C(F)F → C.O=CC(F)F.[C-]#[O+]

R,barrier relative to R = H / kJ/mol,reaction energy / kJ/mol
difluoromethyl,11,105
H,0,100
methoxy,-11,13
4-aminophenyl,-13,59
cyclobutyl,-7,84
isopropenyl,-10,65
methoxymethyl,-2,89
fluoromethyl,0,91
cyclopropyl,-5,70
ethynyl,-1,83
trifluoromethyl,-1,107
cyanomethyl,4,90
methyl,-5,79
2-oxopropyl,5,92
phenyl,-10,67
dihydroxyboryl,33,113
dimethylamino,-9,9
(R = H: 310 kJ/mol)